[R][SiH2]Cl with methanethiol: computed barriers for 14 substituents R (gas phase, no zero-point energy; reactants and products apart; lowest routes found; ±0.5 kcal/mol)

R = hydroxymethyl: CS.OC[SiH2]Cl → CS[SiH](Cl)CO.[H][H]

R,barrier relative to R = H / kcal/mol,reaction energy / kcal/mol
acetoxy,-5.7,-12.2
cyclopropyl,-0.8,-12.8
cyano,-0.6,-12.5
H,0.0,-11.6
carboxy,0.1,-12.5
formyl,0.4,-11.9
isopropyl,1.0,-12.6
dimethylphosphino,1.3,-12.4
methyl,2.0,-12.4
methoxy,2.1,-11.9
methoxymethyl,2.2,-11.7
hydroxymethyl,2.7,-12.3
chloro,2.8,-12.1
4-chlorophenyl,5.2,-13.6
(R = H: 42.4 kcal/mol)